Computed reactions, easiest found (electronic energies, gas phase; relative to the pair in contact; products in contact; closed-shell steps only; ±3 kJ/mol)

Start: C#CC/C=C/C=C.[Cl-]
→ C=C/C=C/CCl.[C-]#C: Ea = 258 kJ/mol; energy change 233 kJ/mol  (substitution at carbon)
→ C=CC(Cl)C=C.[C-]#C: Ea = 291 kJ/mol; energy change 224 kJ/mol

* * *

Start: C=C/C=C/CC(C)=O.[C-]#N
→ C#N.C=C/C=C/C=C(\C)[O-]: Ea = 45 kJ/mol; energy change -5 kJ/mol  (hydrogen transfer between molecules)
→ [CH2-]/C=C\C(C#N)CC(C)=O: Ea = 92 kJ/mol; energy change 39 kJ/mol  (addition)
→ C=C[CH-]C(C#N)CC(C)=O: Ea = 106 kJ/mol; energy change 45 kJ/mol  (addition)
→ C=CC(C#N)[CH-]CC(C)=O: Ea = 135 kJ/mol; energy change 100 kJ/mol  (addition)
→ [CH2-]C(C#N)/C=C/CC(C)=O: Ea = 164 kJ/mol; energy change 126 kJ/mol  (addition)

* * *

Start: C=C/C=C\CC#N.[C-]#N
→ C#N.C=C/C=C\[CH-]C#N: Ea = 38 kJ/mol; energy change 0 kJ/mol  (hydrogen transfer between molecules)
→ C=C[CH-]C(C#N)CC#N: Ea = 92 kJ/mol; energy change 17 kJ/mol  (addition)
→ [CH2-]C(C#N)/C=C\CC#N: Ea = 142 kJ/mol; energy change 118 kJ/mol  (addition)